Isomers, calculated energies in kcal/mol (gas phase, electronic energies; best shapes found; ±0.6 kcal/mol)

[O+]#C[BH-]1CNC=CO1  0.0
C=[N+]1[BH2-]C(=O)OC=C1  3.7
O=C1OC=C[NH+]2C[BH-]12  4.1
O=C=[B-]1C[NH+]1/C=C\O  57.5

C/C(C=O)=C(\S)C(C)C  0.0
CO/C=C/C(=S)C(C)C  14.1
CO/C=C\C(=S)C(C)C  17.1
COC=C=C(S)C(C)C  34.8

COC(=N)[C@H](C)[Si@H](N)F  0.0
CO[Si@H](N)[C@@](C)(F)C=N  33.5
CO[Si@H](N)[C@](C)(F)C=N  34.2
COC(=N)C(C)(F)[SiH2]N  59.0
CN[SiH2]C(C)(F)C(=N)O  59.7
COC(C)([SiH2]N)C(=N)F  67.6

Cl[C@]12C=C[C@@H]3C[C@H]1[C@H]2C3  0.0
C=CC1CC=CC=C1Cl  9.7
C=CC1C=CC(Cl)=CC1  10.9
Cl[C@]12C=C[C@@H]3C[C@H]1[C@@H]3C2  28.2
C=C1[C@H]2CCC=C[C@@]12Cl  28.9